Lowest calculated barriers found (gas phase, electronic energies; products apart; closed-shell steps only; machine-learned potential)

reactant: N#Cc1ccc(C2CNC2=O)cc1
product: C=Cc1ccc(C#N)cc1.N=C=O
barrier: 2.25 ± 0.04 eV
reaction energy: 0.32 ± 0.04 eV

reactant: N#Cc1ccc(C2CNC2=O)cc1
product: C=[NH+]/C([O-])=C\c1ccc(C#N)cc1
barrier: 2.34 ± 0.10 eV
reaction energy: 1.39 ± 0.04 eV

reactant: N#Cc1ccc(C2CNC2=O)cc1
product: N#Cc1ccc(C2CN=C2O)cc1
barrier: 2.79 ± 0.04 eV
reaction energy: 0.68 ± 0.04 eV

reactant: N#Cc1ccc(C2CNC2=O)cc1
product: N#Cc1ccc(CCN=C=O)cc1
barrier: 4.18 ± 0.04 eV
reaction energy: -0.34 ± 0.04 eV

* * *

reactant: CCC1CN=C(ON)O1
product: CCC/C=N\C(=O)ON
barrier: 2.62 ± 0.03 eV
reaction energy: -0.20 ± 0.03 eV

* * *

reactant: C=CSC(C)C(C)(C)F
product: C=CC(C)(C)F.CC=S
barrier: 2.08 ± 0.03 eV
reaction energy: 0.94 ± 0.03 eV

reactant: C=CSC(C)C(C)(C)F
product: C=CSC(C)C(=C)C.F
barrier: 2.50 ± 0.03 eV
reaction energy: 0.70 ± 0.03 eV

reactant: C=CSC(C)C(C)(C)F
product: C=CSC(C)=C(C)C.F
barrier: 2.53 ± 0.03 eV
reaction energy: 0.66 ± 0.03 eV

reactant: C=CSC(C)C(C)(C)F
product: C=C.CC(=S)C(C)(C)F
barrier: 3.12 ± 0.09 eV
reaction energy: 0.86 ± 0.03 eV

reactant: C=CSC(C)C(C)(C)F
product: C[C@@H]1C[C@H](C(C)(C)F)S1
barrier: 4.20 ± 0.03 eV
reaction energy: -0.30 ± 0.03 eV

reactant: C=CSC(C)C(C)(C)F
product: C[C@@H]1SCCC[C@]1(C)F
barrier: 4.22 ± 0.03 eV
reaction energy: -0.92 ± 0.03 eV